Computed reactions and their energies (gas phase, electronic energies; reactants and products apart; closed-shell steps only; ±0.6 kcal/mol)

CC(=O)NOC(F)C=S
  CC1=NO[C@H](F)[C@H](S)O1   ΔE -7 kcal/mol
  CC1(O)NOC(F)=CS1   ΔE 3 kcal/mol
  CC(=O)NC=S.O=CF   ΔE -50 kcal/mol
  C/C(O)=N\OC(F)C=S   ΔE 2 kcal/mol
  CC(=N)O.O=C(F)C=S   ΔE -32 kcal/mol
  CC(=O)NO/C(F)=C\S   ΔE 1 kcal/mol
  C=C(O)NOC(F)C=S   ΔE 21 kcal/mol
CS.O=C(O)CF
  CSC(O)(O)CF   ΔE 0 kcal/mol
  CSC(=O)CF.O   ΔE 0 kcal/mol
  COC(O)(S)CF   ΔE 12 kcal/mol
C#N.CN(C)CC(=O)O
  CN(C)CC(=O)OC=N   ΔE -2 kcal/mol
  CN(C)/C=C(\O)OC=N   ΔE 17 kcal/mol
C=CC(=C)C.CS(=O)(=O)CC(=O)O
  C=CC(C)(C)OS(C)(=O)=CC(=O)O   ΔE 19 kcal/mol
Cc1cc(C)on1.FC1C=CN1
  C=C1ON=C(C)[C@H]1[C@@H]1CN[C@@H]1F   ΔE -12 kcal/mol
  C=C1C=C(C)ON1[C@H]1CN[C@H]1F   ΔE 1 kcal/mol
  CC1=C[C@H](C)N([C@@H]2C=C(F)N2)O1   ΔE 10 kcal/mol
  CC1=C[C@](C)(C2=C[C@@H](F)N2)ON1   ΔE 8 kcal/mol
C[C@H]1ON[C@@](C)(F)[C@@H]1N
  CC1=NO[C@H](C)[C@H]1N.F   ΔE 3 kcal/mol
  C=C1NO[C@H](C)[C@H]1N.F   ΔE 20 kcal/mol
  C=C[C@@H](N)[C@](C)(F)NO   ΔE 13 kcal/mol
  CC(=O)[C@@H](N)[C@@](C)(N)F   ΔE -38 kcal/mol
  C[C@@H](F)NO[C@H](C)C=N   ΔE 16 kcal/mol
C=NC(OC)C(=O)CC
  C=O.CCC(=O)/C=N/C   ΔE 8 kcal/mol
  C=O.CCC(=O)/C=N\C   ΔE 15 kcal/mol
  C/C=C1\OCNC1OC   ΔE 0 kcal/mol
  CCC1OCN=C1OC   ΔE -16 kcal/mol
  C/C=C1/OCNC1OC   ΔE 0 kcal/mol
  C=N/C=C(/O)CC.C=O   ΔE 18 kcal/mol
  CO[C@H]1C(=O)[C@H](C)N1C   ΔE 9 kcal/mol
  C=N/C(OC)=C(\O)CC   ΔE 3 kcal/mol
  C=NC(OC)/C(O)=C/C   ΔE 8 kcal/mol
  C.C=NC(=O)C(=O)CC   ΔE -5 kcal/mol
C#CCCC(=O)O.C#N
  C#CCCC(=O)OC=N   ΔE -3 kcal/mol
  N=CC=C=CCC(=O)O   ΔE -11 kcal/mol
  C=NC=C=CCC(=O)O   ΔE -2 kcal/mol
  C#CC/C=C(/O)OC=N   ΔE 18 kcal/mol
  N=CC#CCCC(=O)O   ΔE -11 kcal/mol